[1,2] hydrogen shift: 6 computed examples (gas phase, no zero-point energy; closed-shell steps only; machine-learned potential)

(barrier, reaction energy; eV)
- COCC(C)/C=N/O → COCC(C)/C=[NH+]/[O-]: 2.48 ± 0.02, +0.48 ± 0.02
- CC1OC=CO1 → CC1O[C]CO1: 2.54 ± 0.01, +1.53 ± 0.01
- CC1=CCC(=C=N)C1=N → CC1=C([NH-])C(C#[NH+])C=C1: 3.25 ± 0.09, +2.08 ± 0.09
- C[C@H]1N=CC[C@@H]1F → C[C@H]1N[C]C[C@@H]1F: 3.41 ± 0.02, +1.45 ± 0.02
- C=NC/N=C/SN → C=NC/N=C/[SH]=N: 3.61 ± 0.02, +1.98 ± 0.02
- C=[N+]=[N-] → [CH][NH+]=[N-]: 4.65 ± 0.10, +3.87 ± 0.01